Computed reactions and barriers (gas phase, no zero-point energy; products apart; ±0.8 kcal/mol)

reactant: BSCN(C)[C:1]#C[C:2](=S)[CH2:3][CH3:4]
product: BSCN(C)[CH:1]=C=[C:2]=S.[CH2:3]=[CH2:4]
bonds: broken C2-C3, C4-H5; formed C1-H5
reaction energy: 17.4 kcal/mol
barrier: 52.8 kcal/mol